Reactions found by calculation (gas phase, no zero-point energy; products apart; closed-shell steps only; machine-learned potential)

CC1=C[BH:1]O[CH:2]=C1C>>CC1=C(C)[CH2:2]O[B:1]=C1
broken B1–H3; formed C2–H3
energy change +60 ± 1 kcal/mol, barrier 85 ± 1 kcal/mol

CC1=CO[BH:2][CH:1]=C1C>>CC1=C(C)[CH2:1][B:2]=[O+][CH-]1
broken B2–H3; formed C1–H3
energy change +74 ± 2 kcal/mol, barrier 90 ± 2 kcal/mol

---

C[C@@:1]1(O)[CH2:2][CH2:3][C@H:4]1[SiH3]>>C[C:1](O)=[CH2:2].[SiH3][CH:4]=[CH2:3]
broken C1–C4, C2–C3
energy change +18 ± 1 kcal/mol, barrier 62 ± 2 kcal/mol

C[C@@:1]1([OH:2])CC[C@H:3]1[SiH3]>>C[C:1](CC[CH2:3][SiH3])=[O:2]
broken C1–C3, O2–H4; formed C3–H4
energy change -16 ± 1 kcal/mol, barrier 71 ± 1 kcal/mol

C[C@:1]1([OH:2])[C@H]([SiH3])C[CH2:3]1>>C[C:1]1=[CH:3]CC1[SiH3].[OH2:2]
broken C1–O2, C3–H4; formed O2–H4
energy change +17 ± 1 kcal/mol, barrier 72 ± 1 kcal/mol

C[C@:1]1([OH:2])[C@H]([SiH3])C[CH2:3]1>>C[C:1](C([SiH3])C[CH3:3])=[O:2]
broken C1–C3, O2–H4; formed C3–H4
energy change -18 ± 1 kcal/mol, barrier 74 ± 1 kcal/mol

---

F[B-:2](F)([NH+:1]1CC1)[F:3]>>F[B:2](F)[N:1]1CC1.[FH:3]
broken N1–H4, B2–F3; formed H4–F3
energy change +40 ± 1 kcal/mol, barrier 45 ± 1 kcal/mol

F[B-:3](F)([NH+:1]1C[CH2:2]1)[F:4]>>F[B:3](F)[NH:1]C[CH2:2][F:4]
broken N1–C2, B3–F4; formed C2–F4
energy change +6 ± 1 kcal/mol, barrier 57 ± 1 kcal/mol

F[B-](F)(F)[NH+:2]1[CH2:1][CH2:3]1>>F[B-](F)(F)[N+:2]([CH3:1])=[CH2:3]
broken C1–C3, N2–H4; formed C1–H4
energy change -9 ± 1 kcal/mol, barrier 66 ± 1 kcal/mol

F[B-:3](F)([NH+]1[CH2:1][CH2:2]1)[F:4]>>F[B-:3]1(F)[NH+]([CH2:1][F:4])[CH2:2]1
broken C1–C2, B3–F4; formed C1–F4, C2–B3
energy change +45 ± 1 kcal/mol, barrier 108 ± 1 kcal/mol

---

CO[C@@:3]1(N)C[C@@H:2]1[BH2:1]>>CO[CH:3](N)C[CH:2]=[BH:1]
broken B1–H4, C2–C3; formed C3–H4
energy change +14 ± 1 kcal/mol, barrier 26 ± 1 kcal/mol